Calculated reactions, lowest barriers found (gas phase, no zero-point energy; products apart, ions in contact; closed-shell steps only)

reaction, barrier, reaction energy (kcal/mol)
O=C(N=C=C1CO1)SC#CO>>O=C=N/C(C(O)=C=S)=C1\CO1,16 ± 1,-48 ± 1
O=C(N=C=C1CO1)SC#CO>>O=C(N=C=C1CO1)[S+]=C=C[O-],58 ± 1,14 ± 1
O=C(N=C=C1CO1)SC#CO>>OC#CS/C(O)=N/C1=C2OC12,64 ± 1,33 ± 1
CN1CCOC(=O)N1C(F)=S>>C=NCCOC(=O)/N=C(\F)S,39 ± 1,-10 ± 1
CN1CCOC(=O)N1C(F)=S>>C=NCCO/C(O)=N/C(F)=S,60 ± 1,-11 ± 1
CN1CCOC(=O)N1C(F)=S>>CN1CCOC(=O)/N=C(\F)S1,62 ± 2,2 ± 1
CN1CCOC(=O)N1C(F)=S>>CN1CCSC(F)=N1.O=C=O,63 ± 1,-23 ± 1
O/C=C1\CCBN1O>>O=CC1CCBN1O,68 ± 1,-8 ± 1
O/C=C1\CCBN1O>>O/C=C\CC/B=N/O,85 ± 1,26 ± 1
CC1(C)C[C@@](S)(CO)[C@@H]1Cl>>CC(C)(CCl)CC(=S)CO,65 ± 1,-4 ± 1
CC1(C)C[C@@](S)(CO)[C@@H]1Cl>>CC(C)(C)C(Cl)C(=S)CO,68 ± 1,-1 ± 1
CC1(C)C[C@@](S)(CO)[C@@H]1Cl>>C=C(C)C.OC/C(S)=C/Cl,72 ± 2,24 ± 1
CC1(C)C[C@@](S)(CO)[C@@H]1Cl>>CC1(C)C/C(=C\O)C1Cl.S,76 ± 2,20 ± 1
CC1(C)C[C@@](S)(CO)[C@@H]1Cl>>CC1(C)C=C(CO)C1Cl.S,78 ± 1,26 ± 1
CC1(C)C[C@@](S)(CO)[C@@H]1Cl>>CC1(C)CC(=S)C1Cl.CO,83 ± 1,27 ± 1
N#C[C@@H](N)[C@@H]1CO1>>N=CC1CO1.[C-]#[NH+],60 ± 1,38 ± 1
N#C[C@@H](N)[C@@H]1CO1>>N#C/C(N)=C/CO,60 ± 1,-17 ± 1
N#C[C@@H](N)[C@@H]1CO1>>CC(=O)C(N)C#N,63 ± 2,-27 ± 1
N#C[C@@H](N)[C@@H]1CO1>>N#COC/C=C/N,71 ± 1,-4 ± 1
CCC(=O)C#CN(C)N>>CCC(=O)/C=[C-]/[N+](C)=N,58 ± 1,12 ± 1
CCC(=O)C#CN(C)N>>CCC(O)=C=C1CN1N,71 ± 1,26 ± 1
CCC(=O)C#CN(C)N>>C=NC#CC(=O)CC.N,76 ± 1,-7 ± 1
CC(C)(NO)C1CCC(O)=N1>>CC(C)(NO)C1CCC(=O)N1,43 ± 1,-11 ± 1
CC(C)(NO)C1CCC(O)=N1>>CC(C)([NH2+][O-])C1CCC(O)=N1,49 ± 1,19 ± 1
CC(C)(NO)C1CCC(O)=N1>>CC1(C)[C@@H]2CC[C@@](O)(N2)N1O,60 ± 1,6 ± 1
CC(C)(NO)C1CCC(O)=N1>>CC(C)=NO.OC1CCC=N1,66 ± 1,21 ± 1
CC(C)(NO)C1CCC(O)=N1>>CC(C)=NO.O[C-]1CCC=[NH+]1,73 ± 1,74 ± 1
CC(C)(NO)C1CCC(O)=N1>>CC(C)=N.OC1=[N+]=CCC1.[OH-],78 ± 2,54 ± 2
CC(C)(NO)C1CCC(O)=N1>>CCC(N=C=O)C(C)(C)NO,81 ± 1,0 ± 1
CC(C)(NO)C1CCC(O)=N1>>CCC1N=C(O)ONC1(C)C,98 ± 1,2 ± 1
CC(C)(NO)C1CCC(O)=N1>>CC(C)=NO.OC1=NCCC1,99 ± 1,11 ± 1
CC(C)(NO)C1CCC(O)=N1>>C/C=C(O)\N=C\C(C)(C)NO,103 ± 1,25 ± 1
CC(=O)/C=C(/C)S>>CC(=S)/C=C(/C)O,3 ± 1,-2 ± 1
CC(=O)/C=C(/C)S>>CC(O)=C=C(C)S,70 ± 1,29 ± 1
CC(=O)/C=C(/C)S>>C=C(O)/C=C(/C)S,70 ± 1,15 ± 1